Computed reactions, easiest found (electronic energies, gas phase; relative to the pair in contact; products in contact)

{"reactant": "[Cl-].c1ccc(Oc2ccco2)cc1", "reactions_kcal_mol": [{"product": "Clc1ccccc1.[O-]c1ccco1", "barrier": 44.5, "reaction_energy": 20.2, "error": 1.0, "type": "substitution at carbon"}, {"product": "Clc1ccco1.[O-]c1ccccc1", "barrier": 48.9, "reaction_energy": 21.4, "error": 0.9, "type": "substitution at carbon"}]}

{"reactant": "[Cl-].c1ccoc1", "reactions_kcal_mol": [{"product": "[O-]/C=C\\C=C\\Cl", "barrier": 48.6, "reaction_energy": 25.7, "error": 0.4}, {"product": "C#C/C=C\\[O-].Cl", "barrier": 65.9, "reaction_energy": 48.8, "error": 0.5}, {"product": "[CH-]=CC(Cl)C=O", "barrier": 89.6, "reaction_energy": 68.6, "error": 2.0}]}